Calculated reactions (gas phase, electronic energies; products apart; closed-shell steps only)

C[C@H]1[C@@H](C)[CH2:1][NH:2][PH:3]1>>CC1C(C)[PH:3](=[NH:2])[CH2:1]1
broken C1-N2; formed C1-P3
ΔE 19.6 ± 0.5 kcal/mol, barrier 81.1 ± 2.1 kcal/mol

C[C@H]1C[NH:1][PH:2][C@H:3]1C>>CC(C[N:1]=[PH:2])[CH2:3]C
broken N1-H4, P2-C3; formed C3-H4
ΔE 22.2 ± 0.5 kcal/mol, barrier 96.9 ± 0.5 kcal/mol

C[C@H]1CN[PH:1][C@H:2]1[CH3:3]>>CC1CN[P:1]([CH3:3])[CH2:2]1
broken P1-H4, C2-C3; formed P1-C3, C2-H4
ΔE -7.0 ± 0.5 kcal/mol, barrier 114.0 ± 0.5 kcal/mol


CB1SC(C)=[C:3]=[C:2](C)[CH2:1]1>>CB1SC(C)=[C:3]2[C@@H:1]1[C@H:2]2C
broken C1-H4; formed C1-C3, C2-H4
ΔE 5.0 ± 0.6 kcal/mol, barrier 52.6 ± 0.6 kcal/mol

CB1S[C:2]([CH3:3])=C=C(C)[CH2:1]1>>CB1S[C:2]#CC(C)=[CH:1]1.[CH4:3]
broken C1-H4, C2-C3; formed C3-H4
ΔE 26.5 ± 0.6 kcal/mol, barrier 95.5 ± 0.6 kcal/mol


C=C1O[C@H:1]([Cl:2])[C@H:3](OC)[S:4]1>>C=C1O[C@H:1]([C@@H:3](OC)[Cl:2])[S:4]1
broken C1-Cl2, C3-S4; formed C1-S4, Cl2-C3
ΔE 10.7 ± 0.6 kcal/mol, barrier 56.6 ± 0.7 kcal/mol

CO[C@H:2]1[C@@H](Cl)OC(=[CH2:1])[S:3]1>>CO[C@@H:2]1[C@@H](Cl)OC(=[S:3])[CH2:1]1
broken C2-S3; formed C1-C2
ΔE -13.9 ± 0.6 kcal/mol, barrier 59.3 ± 0.6 kcal/mol

C=[C:1]1S[C@@H](OC)[C@@H:3]([Cl:4])[O:2]1>>C=[C:1](SC(OC)[CH:3]=[O:2])[Cl:4]
broken C1-O2, C3-Cl4; formed C1-Cl4
ΔE 7.6 ± 0.6 kcal/mol, barrier 72.5 ± 0.6 kcal/mol


CN(C)[SiH2]/C(=C/[CH2:2][F:3])[CH3:1]>>CN(C)[SiH2]C(C=[CH2:2])=[CH2:1].[FH:3]
broken C1-H4, C2-F3; formed F3-H4
ΔE 8.8 ± 0.6 kcal/mol, barrier 61.1 ± 0.7 kcal/mol